Isomers, calculated energies in eV (gas phase, no zero-point energy; best shapes found)

isomer,energy
CC1(O)CCS/C1=N/S,0.00
CC1(O)C=NSSCC1,0.05 ± 0.09
C[C@@]1(O)CCS[C@@H]1N=S,0.80 ± 0.09
CC(O)(/C=N\S)CC=S,1.04 ± 0.09

isomer,energy
C/C(=C/O)N=C=O,0.00
Cc1coc(=N)o1,0.43 ± 0.02
C/C(=C/O)OC#N,1.34 ± 0.02

isomer,energy
C=C1CNC(=N)O1,0.00
C=C(CN)OC#N,1.15 ± 0.02
CC1(OC#N)CN1,1.43 ± 0.02

isomer,energy
C=C(N)C(=O)Cl,0.00
NC1=C(Cl)OC1,1.77 ± 0.02
COC(Cl)=C=N,2.08 ± 0.02
NC1[CH-][O+]=C1Cl,3.67 ± 0.02

isomer,energy
CSC1=C(S)C(=O)C1,0.00
CS/C(C)=C1/SC1=O,0.27 ± 0.03
C=C(SC)C1SC1=O,0.30 ± 0.02
C=C(SC)C(S)=C=O,0.30 ± 0.02
C=C(SC)C(=S)C=O,0.40 ± 0.02
C=[S+]C(=C)/C(S)=C/[O-],1.99 ± 0.09

isomer,energy
C[C@@]1(NCCl)CCN[C@@H]1O,0.00
CC(C=O)(CCN)NCCl,0.38 ± 0.03
CC(CC/N=C\O)NCCl,0.38 ± 0.03